Lowest calculated barriers found (electronic energies, gas phase; products apart, ions in contact)

reaction, barrier, reaction energy (kcal/mol)
C#C/C(C)=C\C=O>>CC1=C=COC=C1  30.1 ± 0.3  21.8 ± 0.3
C#C/C(C)=C\C=O>>C#CC(C)=C=CO  71.0 ± 0.3  26.5 ± 0.3
COC#CC(C)/C=C(/N)P>>CO[C][C@H]1PC(N)=C[C@@H]1C  36.4 ± 2.1  -5.8 ± 0.7
COC#CC(C)/C=C(/N)P>>COC#CC(C)/C=C(/[NH3+])[PH-]  49.7 ± 0.7  37.9 ± 0.7
COC#CC(C)/C=C(/N)P>>CO/C=C1/[C@H](C(=N)P)[C@@H]1C  49.9 ± 0.7  -9.0 ± 0.7
COC#CC(C)/C=C(/N)P>>CO[C][C@]12[C@H](C)[C@H]1[C@]2(N)P  61.1 ± 0.7  46.9 ± 0.7
COC#CC(C)/C=C(/N)P>>COC#CC(C)CC(N)=P  63.4 ± 0.7  -8.7 ± 0.7
CC1=N[SiH2]N(C)O1>>CC(=O)N1[SiH2]N1C  47.2 ± 2.1  13.8 ± 0.5
CC1=N[SiH2]N(C)O1>>C=N[SiH2]/N=C(/C)O  53.7 ± 0.6  -31.9 ± 0.5
CC1=N[SiH2]N(C)O1>>C=N[SiH2]NC(C)=O  56.8 ± 0.7  -41.9 ± 0.5
CC1=N[SiH2]N(C)O1>>C=C1N[SiH2]N(C)O1  72.1 ± 0.5  14.8 ± 0.5
N[C@H]1N(O)[C@]1(Br)OCO>>[Br-].[NH2+]=C/C(=N/O)OCO  14.2 ± 0.7  -14.9 ± 0.6
N[C@H]1N(O)[C@]1(Br)OCO>>C=O.NC(NO)C(=O)Br  33.1 ± 0.6  -10.6 ± 0.6
N[C@H]1N(O)[C@]1(Br)OCO>>NCC(Br)(N=O)OCO  42.1 ± 2.1  -6.6 ± 0.6
N[C@H]1N(O)[C@]1(Br)OCO>>N=CC(Br)(NO)OCO  53.0 ± 0.7  -12.5 ± 0.6
N[C@H]1N(O)[C@]1(Br)OCO>>NC1=NC1(Br)OCO.O  65.5 ± 0.7  -26.2 ± 0.6